Lowest calculated barriers found (gas phase, electronic energies; products apart; closed-shell steps only)

reaction, barrier, reaction energy (kJ/mol)
N=C/C(O)=C\N>>N=CC(=O)CN  281 ± 2  -10 ± 2
N=C/C(O)=C\N>>N=C[C@@H]1O[C@@H]1N  282 ± 3  65 ± 2
N=C/C(O)=C\N>>N=C=C([O-])C=[NH2+].[H][H]  335 ± 3  276 ± 9
CC1(CC(N)=S)NCO1>>C=O.CC(=N)CC(N)=S  143 ± 3  20 ± 3
CC1(CC(N)=S)NCO1>>C=N.CC(=O)CC(N)=S  162 ± 3  6 ± 3
CC1(CC(N)=S)NCO1>>C[C@@]12C[C@@](N)(S)N1CO2  216 ± 3  114 ± 3
CC1(CC(N)=S)NCO1>>C=C(N)S.C=C1NCO1  250 ± 3  184 ± 3
O=C(CCF)NO>>O/N=C(/O)CCF  193 ± 2  26 ± 2
O=C(CCF)NO>>C=CC(=O)NO.F  254 ± 2  52 ± 2
O=C(CCF)NO>>ON/C(O)=C\CF  271 ± 2  98 ± 2
O=C(CCF)NO>>C=C.O=C(F)NO  310 ± 2  84 ± 2
O=C(CCF)NO>>CCF.O=C=NO  355 ± 2  121 ± 2